Hydrogen shift, calculated reaction energy (gas phase, no zero-point energy; closed-shell steps only; from a machine-learned potential, ±0.7 kcal/mol)

reaction energy in kcal/mol
CC1=[O+][BH2-]C(O)C1(C)C | C[C@@H]1OB[C@H](O)C1(C)C | -25.8
C#CN1CSBC(OS)=N1 | C#C[N+]1=CS[BH2-]C(OS)=N1 | +12.5
C[C@@]12CN1OPC(=N)[C@@H]2O | CC12C[NH+]1OP=C([NH-])C2O | +25.7
CN1N=C[C@@H](N)[C@H]1F | C[NH+]1[N-]C=C(N)C1F | +36.0
C[C@@H](F)[C@@H]1C=CCN(C)O1 | CC(F)C1=C[CH-]C[NH+](C)O1 | +54.0
N=C1CCNC=C1F | [NH-]C1=CC[NH2+]C=C1F | +61.2
O=C1CC2CCSC(=S)N2S1 | [O-]C1=CC2CCSC(=S)[NH+]2S1 | +58.1
C[C@@H]1[SiH2]COC[C@@H]1S | C[C@@H]1[SiH-]C[OH+]C[C@@H]1S | +69.8
N=C([O-])Cc1ccc(Cl)cc1 | NC(=O)Cc1c[c-]c(Cl)cc1 | +26.1
C=C1NCCC1O[SiH3] | C=C1[NH2+]C[CH-]C1O[SiH3] | +72.0
Nc1ccc(C(Br)CO)cc1 | N=C1C=CC(C(Br)CO)=CC1 | +27.9
C1=C[C@@H]2C(=C1)C=C[C@H]2c1cccs1 | C1=CC2=CC=C(c3cccs3)C2C1 | -5.8